Calculated reactions, lowest barriers found (electronic energies, gas phase; relative to separate molecules; machine-learned potential, ±0.6 kcal/mol)

CC(=O)CN=C=S.P
* CC(O)(P)CN=C=S, ΔE -11.3 kcal/mol, barrier 42.5 kcal/mol
* CC(CN=C=S)OP, ΔE -17.2 kcal/mol, barrier 61.8 kcal/mol
* CC(=O)CNC(P)=S, ΔE -19.5 kcal/mol, barrier 63.3 kcal/mol
Oc1ccccc1.S=C=NCCCl
* S/C(=N/CCCl)Oc1ccccc1, ΔE 1.6 kcal/mol, barrier 40.7 kcal/mol